Easiest reactions found, calculated (electronic energies, gas phase; closed-shell steps only)

product, barrier, reaction energy (eV)

**C=NC1(C)NOCC(=C)N1**
C=N/C(C)=N\OCC(C)=N	2.09 ± 0.03	-0.18 ± 0.03
C=N/C(C)=N\OCC(=C)N	2.37 ± 0.03	-0.05 ± 0.03
C=NC(C)(N)NC(=C)C=O	2.63 ± 0.09	-1.70 ± 0.03